Loss of methanol, calculated barrier and reaction energy (gas phase, no zero-point energy; products apart; closed-shell steps only; from a machine-learned potential)

(barrier, reaction energy; kcal/mol)
- COC1(C)CN(S)CCN1 → C=C1CN(S)CCN1.CO: 54.7 ± 0.7, 18.8 ± 0.7
- COC(C)CP → C/C=C/P.CO: 65.9 ± 0.4, 17.6 ± 0.4
- COC(C)CP → C=CCP.CO: 69.9 ± 0.4, 18.7 ± 0.4
- COC(C)CCCl → C/C=C/CCl.CO: 70.2 ± 0.5, 18.6 ± 0.5
- CO[C@H](C)[C@]1(C)CO1 → C=CC1(C)CO1.CO: 71.0 ± 0.3, 18.9 ± 0.3
- C=C(CSC(C)(C)S)OC → C=C=CSC(C)(C)S.CO: 77.2 ± 0.7, 32.7 ± 0.7
- COC1(N)CN[SiH2]N=C1N → C=N[SiH2]/N=C(/N)[C]N.CO: 78.0 ± 0.7, 69.3 ± 0.7
- COC(O)(Cl)C(C)C → CC(C)=C(O)Cl.CO: 79.0 ± 0.6, 25.1 ± 0.6
- CO/C(C)=C(/ON)C(N)O → C=C=C(ON)C(N)O.CO: 84.2 ± 0.7, 32.2 ± 0.7
- CC(=O)CNCOC(S)CO → CC(=O)CNCOC=S.CO: 101.2 ± 0.8, 16.6 ± 0.8